Easiest reactions found, calculated (gas phase, electronic energies; reactants and products apart; closed-shell steps only)

Start: C/C(OS)=C1\CN1
  CC(=O)C1=NC1.S   ΔE = -14.5 ± 0.5 kcal/mol, barrier 26.7 ± 2.1 kcal/mol
  C[C@]1(OS)[C@@H]2CN21   ΔE = 2.5 ± 0.5 kcal/mol, barrier 64.4 ± 0.5 kcal/mol

* * *

Start: C/C(Cl)=C1\[C@H](Cl)[C@@]1(N)S
  C/C(Cl)=C(\CCl)C(N)=S   ΔE = -37.1 ± 0.6 kcal/mol, barrier 29.0 ± 2.1 kcal/mol
  C/C(Cl)=C1\[C@H](Cl)[C@@]1([NH3+])[S-]   ΔE = 19.9 ± 0.6 kcal/mol, barrier 31.5 ± 0.7 kcal/mol
  CC(Cl)/C(=C/Cl)C(N)=S   ΔE = -36.2 ± 0.6 kcal/mol, barrier 31.7 ± 2.1 kcal/mol
  C/C(Cl)=C1/C(=N)C1Cl.S   ΔE = 26.9 ± 0.6 kcal/mol, barrier 54.5 ± 2.1 kcal/mol

* * *

Start: CCC(CF)C(=O)SC
  C=C(CC)C(=O)SC.F   ΔE = 10.5 ± 0.6 kcal/mol, barrier 60.4 ± 0.6 kcal/mol
  CCC(CF)C(=S)OC   ΔE = 14.5 ± 0.6 kcal/mol, barrier 66.5 ± 0.6 kcal/mol
  CCC(=C=O)CF.CS   ΔE = 36.3 ± 0.6 kcal/mol, barrier 70.0 ± 0.6 kcal/mol
  C=C.CS/C(O)=C/CF   ΔE = 46.9 ± 0.6 kcal/mol, barrier 71.2 ± 0.6 kcal/mol
  CC/C(CF)=C(/O)SC   ΔE = 19.3 ± 0.6 kcal/mol, barrier 72.0 ± 0.7 kcal/mol
  CCC(F)CC(=O)SC   ΔE = -2.9 ± 0.6 kcal/mol, barrier 87.9 ± 0.7 kcal/mol
  C=S.CCC(C=O)CF   ΔE = 41.0 ± 0.6 kcal/mol, barrier 123.9 ± 0.7 kcal/mol

* * *

Start: C=C(Cl)C(C)Br.S=[C-]/N=C1/C2O[S+]12
  C/C(Br)=C(/Cl)C/C(S)=N\[C-]1C2O[S+]12   ΔE = -7.6 ± 0.9 kcal/mol, barrier 38.3 ± 1.0 kcal/mol

* * *

Start: O=C1OCCO1.SC1OCNS1
  OC1(SC2OCNS2)OCCO1   ΔE = 6.9 ± 0.8 kcal/mol, barrier 34.2 ± 0.8 kcal/mol
  OC1(N2COC(S)S2)OCCO1   ΔE = 2.1 ± 0.9 kcal/mol, barrier 41.7 ± 0.9 kcal/mol
  O=C1OCCO1.OCNSC=S   ΔE = 2.7 ± 0.8 kcal/mol, barrier 53.0 ± 0.9 kcal/mol
  OC1([C@H]2NS[C@H](S)O2)OCCO1   ΔE = 0.5 ± 0.8 kcal/mol, barrier 83.5 ± 0.8 kcal/mol

* * *

Start: OCC#CN1OC=CC=C1O
  O=C/C=C\C(O)=N\C#CCO   ΔE = -52.4 ± 0.8 kcal/mol, barrier 11.1 ± 0.8 kcal/mol
  O=C=C/C=C\ON=C=CCO   ΔE = -9.9 ± 0.8 kcal/mol, barrier 30.3 ± 0.8 kcal/mol
  OCC#CC1C=CC(O)=NO1   ΔE = -22.5 ± 0.8 kcal/mol, barrier 44.6 ± 0.8 kcal/mol